Loss of hydrogen chloride, calculated (gas phase, no zero-point energy; products apart; closed-shell steps only; machine-learned potential, ±0.03 eV)

reaction energy, barrier in eV
C=CC(C)(C)Cl → C=C=C(C)C.Cl: 1.28, 2.72
C=CC(C)(C)Cl → C=CC(=C)C.Cl: 0.71, 2.09
CC(N)(Cl)CCl → CCC(=N)Cl.Cl: 0.56, 3.02
CC(N)(Cl)OCN → C=C(N)OCN.Cl: 0.79, 0.76
C=C=C(Cl)C1=C(C)OCB1 → C=C=C=C1BCOC1=C.Cl: 1.54, 1.95
CO[C@H]1OCS[C@]1(O)Cl → COC1=C(O)SCO1.Cl: 1.26, 2.10
CC(N)(Cl)CCl → C=C(N)CCl.Cl: 0.85, 3.45
C[C@H]1C(=C=C(O)Cl)N[C@@H]1O → C[C@H]1C(=C=C=O)N[C@@H]1O.Cl: -0.22, 0.81
C=CCCC(Cl)/C(N)=C/CN → C=CC/C=C/C(N)=C/CN.Cl: 0.72, 2.15
CCC1(Cl)C(=O)/C1=C/O → CCC1=C(C=O)C1=O.Cl: 0.30, 1.00